[4+2] cycloaddition: 4 computed examples (gas phase, no zero-point energy; relative to separate molecules; ±3 kJ/mol)

barrier, reaction energy in kJ/mol
Cc1c[nH]cn1.O=C(Br)/C=C\S → CC1=N[C@H]2N[C@@H]1[C@@H](C(=O)Br)[C@H]2S: 123, -1
C=NC(=S)OC.CC/C=C(\S)Br → CC[C@H]1CN=C(OC)S[C@]1(S)Br: 64, -151
C=CC(=C)C#N.S=C1CNS1 → N#CC1=CCC2(CNS2)SC1: 76, -133
N=CCF.O=NC1=CC1 → FC[C@H]1N[C@@H]2CC2=NO1: 43, -197